Lowest calculated barriers found (gas phase, electronic energies; products apart; ±0.4 kcal/mol)

From Cc1nnon1

| product | barrier (kcal/mol) | reaction energy (kcal/mol) | kind |
|---|---|---|---|
| CC#[N+][O-].N#N | 13.3 | -18.6 | retro-[3+2] cycloaddition |
| CN=C=NN=O | 76.7 | 25.9 |  |